Isomers by computed energy, kcal/mol (electronic energies, gas phase; best shapes found; machine-learned potential, ±0.6 kcal/mol)

C[C@H]1CCO[C@@H](CS)N1  0.0
C[C@H]1CCO[C@H](CS)N1  2.4
CC(CCO)/N=C/CS  9.9
CC(CCO)N/C=C/S  15.9

BO[C@H](OC)[C@@H](C)Cl  0.0
BO[C@H](OC)[C@H](C)Cl  1.1
[BH3-]O/C(=[O+]\C)C(C)Cl  26.1

N#CCC(N)=O  0.0
N#CCC(=N)O  12.3
N#C/C=C(\N)O  14.9
N=C1CC(O)=N1  34.9

CC1=CC=CN(C=O)C1  0.0
CC1(C=O)C=CC=NC1  16.8
CC1(C=O)C=NC=CC1  17.2
C[C@]12C=C[C@H](N=C1)[C@@H]2O  23.8
C[C@]1(C=O)C=N[C@H]2C[C@H]21  25.6
C=N/C=C\C=C(/C)C=O  28.0
CC1(C=O)C=C[CH-][NH+]=C1  35.4